Calculated barriers (electronic energies, gas phase; relative to separate molecules; machine-learned potential, ±3 kJ/mol)

product, barrier (kJ/mol)

C/C=C(/Cl)NF.Cc1n[nH]oc1=O
CC1=NNO[C@]1(O)[C@@H](C)/C(Cl)=N/F	112  (addition)
CC1=NNO[C@H]1O[C@@H](C)/C(Cl)=N/F	248  (addition)

C=C=CNCN.CC1C=NPO1
C#C[C@H](NCN)[C@@H]1NPO[C@@H]1C	164  (addition)

CC1COCC(F)=C1O
C=C(F)/C(O)=C/C.C=O	201  (retro-[4+2] cycloaddition)
C=C(C)/C(O)=C(/F)CO	325
C.OC1=CCOC=C1F	369  (loss of methane)
CCCOCC(F)=C=O	407
CCC1OCC(F)=C1O	421

C[C@H]1CCC[C@@]1(N)S
C[C@H]1CCC[C@@]1([NH3+])[S-]	131  ([1,3] hydrogen shift)
CC1CCCC1=N.S	164  (loss of hydrogen sulfide)
CCCC(C)C(N)=S	289